Computed reactions, easiest found (gas phase, electronic energies; reactants and products apart; from a machine-learned potential, ±0.6 kcal/mol)

**O/C=C\c1ccncc1.c1ccoc1**

| product | barrier (kcal/mol) | reaction energy (kcal/mol) |
|---|---|---|
| O[C@@H]1[C@H](c2ccncc2)[C@H]2C=C[C@@H]1O2 | 28.4 | -8.4 |
| O/C=C\c1ccncc1C1C=CCO1 | 58.9 | -4.1 |

---

**C#CC=C=C(O)NCC**

| product | barrier (kcal/mol) | reaction energy (kcal/mol) |
|---|---|---|
| C#C/C=C/C(=O)NCC | 25.4 | -42.5 |
| C=C1C=C1C(=O)NCC | 30.4 | -18.0 |
| C#CC=C=C([O-])[NH2+]CC | 37.6 | 19.8 |
| C#C.C#CC(=O)NCC | 43.8 | 4.3 |
| C=C1C=C1/C(O)=N\CC | 45.1 | -5.5 |
| CCNC#CC=C=CO | 82.7 | 5.6 |